Computed barriers for different R in [R]C=CCCl with hydrazine (addition) (gas phase, no zero-point energy; relative to separate molecules; closed-shell steps only; lowest routes found; ±0.6 kcal/mol)

R = fluoromethyl: FC/C=C/CCl.NN → NNC(CCl)CCF

barrier, kcal/mol
CS/C=C/CCl.NN → CSCC(CCl)NN: 45.1
CS(=O)(=O)/C=C/CCl.NN → CS(=O)(=O)CC(CCl)NN: 31.7
CO/C=C/CCl.NN → COCC(CCl)NN: 61.4
NN.Nc1ccc(/C=C/CCl)cc1 → NNC(CCl)Cc1ccc(N)cc1: 55.1
FC/C=C/CCl.NN → NNC(CCl)CCF: 41.0